[R]CC(Cl)CO (loss of water): calculated barriers for 5 substituents R (gas phase, no zero-point energy; products apart; closed-shell steps only; lowest routes found; machine-learned potential)

R = dimethylamino: CN(C)CC(Cl)CO → C=C(Cl)CN(C)C.O

| R | barrier (kcal/mol) | reaction energy (kcal/mol) |
|---|---|---|
| acetoxy | 74.0 ± 0.6 | 14.2 ± 0.6 |
| dimethylamino | 75.4 ± 0.6 | 13.0 ± 0.6 |
| 4-(trifluoromethyl)phenyl | 75.8 ± 1.1 | 13.7 ± 1.1 |
| H | 75.9 ± 0.3 | 12.9 ± 0.3 |
| dihydroxyboryl | 76.6 ± 0.6 | 11.8 ± 0.6 |